Isomers by computed energy, eV (gas phase, no zero-point energy; best shapes found)

C[C@H]1CCC[C@](C)(Cl)C1=O  0.00
C[C@H]1CCC[C@H](CCl)C1=O  0.20 ± 0.03
C/C=C/CCC(C)(Cl)C=O  1.19 ± 0.03
C=CCC(C)(Cl)/C(O)=C/C  1.44 ± 0.03

CC1C/C(=N\C#N)O1  0.00
CC1C=C(NC#N)O1  0.97 ± 0.03
CC1C=C(N=C=N)O1  1.04 ± 0.02

O=CC1(O)COC(O)=NS1  0.00
O=CC(O)COC(=O)N=S  1.16 ± 0.09
O=C(N=S)O/C=C(/O)CO  1.66 ± 0.09
OC1=COC(O)(N=S)OC1  1.77 ± 0.09
O[C@]12OCC(=[OH+])[C@H](O1)N2[S-]  2.62 ± 0.09

C/C=C1\CSCCC1=S  0.00
C/C=C1\CSCC=C1S  0.03 ± 0.03
C=CC1=C(S)CCSC1  0.06 ± 0.03
CCC12CSCC=C1S2  0.63 ± 0.03
C=CC(=C)C(=S)CCS  0.85 ± 0.03
C=C(CC)C(=S)CC=S  0.86 ± 0.03
C/C=C1\C[SH+]CC=C1[S-]  2.44 ± 0.03

C=C(OCC)N(P)C(N)=O  0.00
CCO/C(C)=[N+](/[PH-])C(N)=O  0.89 ± 0.03
CCO/C(C)=[N+](\P)C(=N)[O-]  0.98 ± 0.03

C=C/C(=N/O)OC  0.00
COC1=NOC1C  0.33 ± 0.02
C/C=C(/N=O)OC  0.65 ± 0.02

Cc1cnc(C)o1  0.00
C=C/C=N\C(C)=O  0.88 ± 0.02
C=C1N=CC(C)O1  0.93 ± 0.02
C=C=NCC(C)=O  1.58 ± 0.02
C=C/C=N\C(=C)O  1.59 ± 0.02
C=C=NC(C)C=O  1.77 ± 0.02

OC1CCS/C1=N\CS  0.00
C=CC(O)C(=S)NCS  0.50 ± 0.03
OC1=C(NCS)SCC1  0.52 ± 0.03
CCS/C(C=O)=N\CS  0.72 ± 0.03
SCN[C@]12O[C@H]1CCS2  0.93 ± 0.03
OC1CCS/C1=[NH+]\C[S-]  1.08 ± 0.03
O=CCCS[C]NCS  1.85 ± 0.03

C[C@H]1C(=S)P2[SiH2][C@H]1CC2=C=O  0.00
CC1=CCC(=C=O)P([SiH3])C1=S  0.41 ± 0.03
CC(/C=C\C=C=O)=C1\SP1[SiH3]  1.02 ± 0.03
CC12CC=C(C1=O)P([SiH3])C2=S  1.89 ± 0.04
C/C(=C/CC#CO)C(=S)P=[SiH2]  3.23 ± 0.04

C/C=C(/ON)C(=O)CC  0.00
C=C/C(ON)=C(/O)CC  0.34 ± 0.03
CCC1(O)CC=C1ON  0.75 ± 0.03
CC[C@]12CC[C@@]1(ON)O2  1.14 ± 0.03